Calculated reaction path (gas phase, no zero-point energy; ±0.6 kcal/mol)

C[C@@H]1NC[C@@H](S)[C@@H](S)O1 → C[C@@H](O)NC[C@@H](S)C=S

Reactant (Å):
C -0.26 1.22 -2.40
C 0.15 0.59 -1.10
N 0.01 -0.85 -1.16
C 0.39 -1.48 0.11
C -0.55 -0.93 1.17
S -0.39 -1.72 2.79
C -0.46 0.60 1.19
S 1.17 1.16 1.85
O -0.72 1.10 -0.10
H 0.39 0.88 -3.21
H -0.19 2.30 -2.33
H -1.29 0.94 -2.64
H 1.17 0.89 -0.83
H 0.57 -1.21 -1.92
H 0.26 -2.56 0.03
H 1.43 -1.28 0.40
H -1.57 -1.15 0.86
H 0.80 -1.19 3.11
H -1.22 1.01 1.84
H 0.73 2.38 2.19

Transition state (Å), 39.0 kcal/mol above it:
C 0.01 1.42 -2.25
C 0.29 0.64 -0.99
N -0.08 -0.73 -1.10
C 0.33 -1.48 0.09
C -0.59 -1.03 1.20
S -0.31 -1.89 2.77
C -0.54 0.47 1.43
S 0.90 1.26 2.13
O -0.54 1.24 0.07
H 0.66 1.06 -3.04
H 0.22 2.48 -2.09
H -1.03 1.29 -2.54
H 1.32 0.78 -0.64
H 0.30 -1.12 -1.95
H 0.18 -2.55 -0.09
H 1.37 -1.31 0.37
H -1.61 -1.29 0.91
H 0.81 -1.22 3.06
H -1.47 0.82 1.87
H 0.22 1.89 0.67

Product (Å), at 13.5 kcal/mol:
C 0.19 1.21 -2.54
C 0.15 0.79 -1.09
N -0.05 -0.63 -1.00
C 0.37 -1.27 0.24
C -0.55 -0.91 1.40
S -0.57 -2.18 2.71
C -0.28 0.38 2.11
S 1.18 1.06 2.35
O -0.97 1.39 -0.42
H 1.05 0.79 -3.05
H 0.25 2.30 -2.61
H -0.72 0.89 -3.04
H 1.06 1.10 -0.58
H 0.37 -1.10 -1.79
H 0.31 -2.35 0.09
H 1.40 -1.03 0.53
H -1.58 -0.89 1.03
H 0.68 -1.93 3.14
H -1.16 0.84 2.55
H -0.70 2.27 -0.15

Changing bonds at start, saddle and product (Å; atoms numbered as listed): C7–O9 1.41, 1.56, 2.81; S8–H20 1.34, 1.73, 3.35; O9–H20 2.99, 1.17, 0.96


C/C([O-])=C\C=O → C=C([O-])/C=C\O ([1,5] hydrogen shift)

Reactant (Å):
C -0.93 0.70 0.14
C -0.64 1.05 -1.19
O 0.25 0.64 -1.96
C -0.23 -0.24 0.95
C 0.96 -0.96 0.35
O -0.54 -0.49 2.13
H -1.77 1.20 0.60
H -1.35 1.82 -1.59
H 1.71 -0.24 0.01
H 0.67 -1.51 -0.55
H 1.38 -1.63 1.10

Transition state (Å), 30.4 kcal/mol above it:
C -1.02 0.55 0.14
C -0.48 1.10 -0.97
O 0.70 0.78 -1.49
C -0.21 -0.34 1.01
C 0.81 -1.07 0.30
O -0.34 -0.28 2.25
H -1.95 0.96 0.54
H -1.00 1.91 -1.49
H 1.08 0.01 -0.72
H 0.42 -1.66 -0.54
H 1.48 -1.64 0.94

Product (Å), at 26.7 kcal/mol:
C -0.97 0.55 0.15
C -0.51 1.11 -0.97
O 0.72 0.88 -1.52
C -0.15 -0.33 1.05
C 0.71 -1.25 0.43
O -0.25 -0.11 2.29
H -1.94 0.87 0.52
H -1.07 1.84 -1.54
H 1.14 0.23 -0.91
H 0.50 -1.56 -0.59
H 1.31 -1.91 1.05

Bond lengths, start to saddle to product (Å; atoms in order): C5–H9 1.09, 1.51, 2.04; O3–H9 2.61, 1.16, 0.99


BC(O)(CC)C(C)(C)S → CCC(=[OH+])C1(C)[BH2-]C1.S (loss of hydrogen sulfide)

Reactant (Å):
B -1.21 0.56 -0.99
C -0.43 0.10 0.29
O -1.00 0.64 1.49
C -0.54 -1.43 0.38
C -2.00 -1.89 0.37
C 1.05 0.59 0.21
C 1.84 -0.00 -0.95
C 1.04 2.11 0.09
S 1.94 0.22 1.78
H -2.15 1.30 -0.89
H -0.91 0.15 -2.07
H -1.71 1.22 1.25
H -0.06 -1.74 1.31
H -0.01 -1.89 -0.45
H -2.50 -1.61 -0.56
H -2.07 -2.97 0.46
H -2.55 -1.44 1.20
H 1.91 -1.09 -0.88
H 2.85 0.40 -0.94
H 1.37 0.25 -1.90
H 0.50 2.41 -0.83
H 0.55 2.58 0.94
H 2.06 2.50 0.02
H 2.44 -0.95 1.40

Transition state (Å), 60.2 kcal/mol above it:
B -1.44 0.57 -1.18
C -0.60 0.16 0.10
O -1.04 0.78 1.30
C -0.58 -1.36 0.30
C -1.97 -1.93 0.53
C 0.70 0.76 -0.32
C 1.51 0.18 -1.44
C 1.18 1.96 0.27
S 2.38 -0.13 1.82
H -2.25 1.44 -1.08
H -1.24 0.03 -2.21
H -1.94 1.10 1.17
H 0.08 -1.54 1.16
H -0.12 -1.84 -0.57
H -2.62 -1.78 -0.33
H -1.92 -3.00 0.72
H -2.44 -1.46 1.40
H 1.24 -0.85 -1.68
H 2.56 0.20 -1.15
H 1.39 0.79 -2.34
H 1.84 2.55 -0.36
H 0.45 2.53 0.84
H 1.93 1.53 1.11
H 3.30 -0.69 2.64

Product (Å), at 4.7 kcal/mol:
B -0.94 1.72 -1.37
C -0.25 -0.06 0.38
O -0.75 0.71 1.39
C -0.44 -1.53 0.56
C -1.91 -1.94 0.65
C 0.44 0.55 -0.61
C 1.21 -0.20 -1.66
C 0.43 2.06 -0.71
S 2.72 0.17 1.87
H -1.94 1.78 -0.73
H -0.99 1.41 -2.52
H -1.37 0.19 1.91
H 0.08 -1.83 1.48
H 0.04 -2.07 -0.25
H -2.45 -1.64 -0.25
H -1.99 -3.02 0.75
H -2.42 -1.50 1.51
H 0.79 -1.18 -1.88
H 2.25 -0.33 -1.34
H 1.22 0.37 -2.58
H 1.24 2.41 -1.34
H 0.40 2.56 0.25
H 1.72 1.01 2.14
H 3.30 0.39 3.05

Changing bonds at start, saddle and product (Å; atoms numbered as listed): B1–C2 1.57, 1.58, 2.60; C6–S9 1.84, 2.87, 3.39; C8–H23 1.09, 1.20, 3.29; B1–C6 2.57, 2.32, 1.97; B1–C8 2.94, 3.30, 1.56; S9–H23 2.88, 1.87, 1.34